Calculated reactions (gas phase, no zero-point energy; relative to separate molecules; closed-shell steps only; machine-learned potential)

From CC#CC1(Br)CS1

| product | barrier (kJ/mol) | kind |
|---|---|---|
| CC#CC(=S)CBr | 179 ± 2 |  |
| Br.C=C=C=C1CS1 | 206 ± 2 | loss of hydrogen bromide |
| C=C=C=C(Br)CS | 230 ± 2 |  |
| CC1=C(Br)C12CS2 | 239 ± 9 |  |

* * *

From NC1=NCC1=S.OC(Cl)CCCl

| product | barrier (kJ/mol) | kind |
|---|---|---|
| NC1=NC[C@]1(S)O[C@@H](Cl)CCCl | 158 ± 4 | addition |

* * *

From C=N/C(C#CN(C)OC)=C/[SiH3]

| product | barrier (kJ/mol) | kind |
|---|---|---|
| C=N/C(C=C=NC)=C/[SiH3].C=O | 108 ± 3 | loss of formaldehyde |
| C=NC(=C=CN(C)OC)C=[SiH2] | 144 ± 3 | [1,5] hydrogen shift |
| C=NC1(C#CN(C)OC)C[SiH2]1 | 242 ± 3 |  |
| C=NC1=C=C(N(C)OC)[SiH2]C1 | 258 ± 3 |  |

* * *

From CBC(N)(O)P(O)CC

| product | barrier (kJ/mol) | kind |
|---|---|---|
| CCP(O)C(=O)[BH-](C)[NH3+] | 175 ± 3 |  |
| CBC(=N)P(O)CC.O | 262 ± 3 | loss of water |

* * *

From C/C=C(\C)C(C)OCN

| product | barrier (kJ/mol) | kind |
|---|---|---|
| C/C=C(\C)C(C)O.C=N | 254 ± 3 |  |
| C/C=C(\C)C(C)=O.CN | 289 ± 3 | loss of methylamine |
| C=C/C(C)=C/C.NCO | 298 ± 3 |  |
| C[C@H]1[C@H](C)NCO[C@H]1C | 323 ± 3 |  |

* * *

From C[C@H]1[C@@H](F)[C@H]1N=N

| product | barrier (kJ/mol) | kind |
|---|---|---|
| C=CC(F)/C=N\N | 143 ± 2 |  |
| C=CC(F)/C=N/N | 212 ± 2 |  |
| C[C@@H]1C[C@@H]1F.N#N | 240 ± 2 | loss of nitrogen |